Easiest reactions found, calculated (electronic energies, gas phase; products apart; from a machine-learned potential, ±0.03 eV)

Reactions of CC#C[C@@H]1/C(=C\C)[C@@H]1S

| product | reaction energy (eV) | barrier (eV) |
|---|---|---|
| CC=C=C/C(C=S)=C\C | -0.97 | 0.93 |
| C=CC1=CC1C#CC.S | 1.33 | 3.35 |